Calculated reactions (electronic energies, gas phase; closed-shell steps only)

Reactant: CC1CCP(C)C1
Product: C=PCC(C)CC
Barrier: 328 ± 9 kJ/mol

* * *

Reactant: NC(N)(O)C/N=C1\CC1(O)O
Product: C=C(NCC(N)(N)O)C(=O)O
Barrier: 66 ± 3 kJ/mol

Reactant: NC(N)(O)C/N=C1\CC1(O)O
Product: N=C(N)C/N=C1\CC1(O)O.O
Barrier: 186 ± 3 kJ/mol

Reactant: NC(N)(O)C/N=C1\CC1(O)O
Product: N.NC(=O)C/N=C1\CC1(O)O
Barrier: 196 ± 3 kJ/mol

Reactant: NC(N)(O)C/N=C1\CC1(O)O
Product: NC(N)(O)C/N=C1\CC1=O.O
Barrier: 215 ± 3 kJ/mol